Computed reactant, transition state and product (electronic energies, gas phase; from a machine-learned potential, ±0.4 kcal/mol)

CC(=S)CC(C)O → C[C@@H]1C[C@@](C)(S)O1

17
reactant, positions in Å
C 1.32 1.89 0.65
C 1.43 0.49 0.12
S 2.62 0.02 -0.88
C 0.32 -0.45 0.53
C -0.60 -0.77 -0.65
C -1.77 -1.62 -0.21
O -1.14 0.42 -1.22
H 2.11 2.52 0.27
H 0.34 2.29 0.39
H 1.36 1.86 1.74
H -0.27 -0.01 1.33
H 0.76 -1.38 0.88
H -0.01 -1.30 -1.40
H -2.39 -1.06 0.50
H -1.43 -2.53 0.28
H -2.39 -1.88 -1.06
H -0.46 0.82 -1.77

17
transition state, 42.0 kcal/mol above the reactant
C 0.93 1.72 0.80
C 1.02 0.46 -0.00
S 2.41 0.27 -1.12
C 0.44 -0.83 0.61
C -0.48 -0.95 -0.60
C -1.96 -1.03 -0.35
O -0.11 0.40 -1.10
H 1.11 2.58 0.16
H -0.04 1.81 1.28
H 1.70 1.70 1.56
H -0.10 -0.65 1.54
H 1.17 -1.62 0.74
H -0.14 -1.68 -1.33
H -2.27 -0.25 0.34
H -2.21 -2.00 0.08
H -2.51 -0.91 -1.28
H 0.85 0.28 -1.80

17
product, 10.4 kcal/mol relative to the reactant
C 0.94 1.74 0.71
C 0.86 0.47 -0.09
S 2.43 0.24 -1.05
C 0.40 -0.81 0.61
C -0.61 -0.91 -0.54
C -2.06 -1.07 -0.21
O -0.28 0.44 -0.97
H 1.05 2.60 0.05
H 0.02 1.86 1.29
H 1.79 1.71 1.39
H -0.09 -0.61 1.56
H 1.13 -1.61 0.71
H -0.29 -1.62 -1.32
H -2.36 -0.35 0.54
H -2.24 -2.08 0.17
H -2.68 -0.92 -1.10
H 1.81 0.24 -2.24

Changing bonds at start, saddle and product (Å; atoms numbered as listed): O7–H17 0.96, 1.19, 2.45; C2–O7 2.90, 1.58, 1.43; S3–H17 3.31, 1.70, 1.34


SCC#CCl → C=C=C(S)Cl ([1,3] shift of a group)

8
reactant, positions in Å
S 1.87 0.25 0.72
C 0.60 0.36 -0.57
C -0.75 0.13 -0.08
C -1.86 -0.08 0.35
Cl -3.36 -0.35 0.93
H 1.60 -1.01 1.08
H 0.69 1.37 -0.97
H 0.83 -0.34 -1.37

8
transition state, 57.2 kcal/mol above the reactant
S 0.72 0.17 1.05
C 0.49 0.33 -0.84
C -1.00 0.23 -0.83
C -1.16 0.07 0.47
Cl -2.37 -0.15 1.63
H 1.01 -1.14 1.09
H 0.91 1.29 -1.13
H 1.03 -0.48 -1.33

8
product, -5.7 kcal/mol relative to the reactant
S 0.76 0.14 2.08
C 0.23 0.41 -1.71
C -0.10 0.18 -0.47
C -0.42 -0.03 0.78
Cl -2.06 -0.36 1.23
H 0.48 -1.03 2.67
H 0.25 1.42 -2.11
H 0.49 -0.40 -2.37

Bond lengths, start to saddle to product (Å; atoms in order): S1–C2 1.82, 1.91, 3.83; S1–C4 3.76, 1.97, 1.76